Isomers, calculated energies in eV (gas phase, no zero-point energy; best shapes found; ±0.03 eV)

S=C1NSC2=C(Cl)SCC12Br < SC1=NSC2=C(Cl)SCC12Br < N=C1S[S+]2CC1(Br)C([S-])=C2Cl
0.00, 0.06, 1.17